Calculated barriers (gas phase, no zero-point energy; relative to separate molecules; closed-shell steps only; from a machine-learned potential)

O/N=C1\C[O:3][CH:2]1[NH2:1]>>O/N=C(\C[OH:3])[CH:2]=[NH:1]
broken N1-H4, C2-O3; formed O3-H4
Ea = 155 ± 2 kJ/mol

N[CH:1]1/C(=N/[OH:3])C[O:2]1>>N/[CH:1]=C(/C[OH:2])N=[O:3]
broken C1-O2, O3-H4; formed O2-H4
Ea = 182 ± 9 kJ/mol

N[CH:1]1OC/[C:2]1=[N:3]\[OH:4]>>[NH2+]=[CH:1]OC[C:2]#[N:3].[OH-:4]
broken C1-C2, N3-O4
Ea = 236 ± 9 kJ/mol

C1O[CH:2]([NH2:1])/[C:3]1=[N:4]/[OH:5]>>C(O[CH:2]=[NH:1])[C:3]#[N:4].[OH2:5]
broken N1-H6, C2-C3, N4-O5; formed O5-H6
Ea = 244 ± 2 kJ/mol

* * *

CO[C:1](OC[SiH3])=[O:2].C[SH:3]>>CO[C:1](OC[SiH3])([OH:2])[S:3]C
broken S3-H4; formed C1-S3, O2-H4
Ea = 175 ± 3 kJ/mol

CO[C:2](=O)[O:1]C[SiH3].C[SH:3]>>CO[C:2](=O)[S:3]C.[SiH3]C[OH:1]
broken O1-C2, S3-H4; formed O1-H4, C2-S3
Ea = 197 ± 3 kJ/mol

C[O:2][C:1](=O)OC[SiH3].C[SH:3]>>C[OH:2].C[S:3][C:1](=O)OC[SiH3]
broken C1-O2, S3-H4; formed C1-S3, O2-H4
Ea = 205 ± 3 kJ/mol

CO[C:1](OC[SiH3])=[O:2].C[SH:3]>>CO[CH:1](OC[SiH3])[O:2][S:3]C
broken S3-H4; formed C1-H4, O2-S3
Ea = 416 ± 3 kJ/mol

* * *

CC[C@H]1C[C@H]2C[C@@]12C([NH2:1])=[O:2]>>CC[C@H]1C[C@H]2C[C@@]12C(=[NH:1])[OH:2]
broken N1-H3; formed O2-H3
Ea = 187 ± 3 kJ/mol

CC[C@@H]1[CH2:1][C@@H:2]2C[C@:3]12C(N)=[O:4]>>CCC1[CH:1]=[CH:2]C/[C:3]1=C(\N)[OH:4]
broken C1-H5, C2-C3; formed O4-H5
Ea = 245 ± 3 kJ/mol

CC[C@H:1]1[CH2:2][C@H:3]2C[C@@:4]12C(N)=O>>CC/[CH:1]=[C:4](\C[CH:3]=[CH2:2])C(N)=O
broken C1-C2, C3-C4
Ea = 268 ± 9 kJ/mol

CC[C@H]1C[C@H]2[CH2:1][C@@:2]12C([NH2:3])=[O:4]>>CC[C@H]1C[C@@H]([CH3:1])[C@@:2]12C(=[NH:3])[O:4]2
broken C1-C2, N3-H5; formed C1-H5, C2-O4
Ea = 288 ± 3 kJ/mol

CC[C@H]1[CH2:1][C@H:2]2[CH2:3][C@@:4]12C(N)=O>>CCC1[CH2:1][CH2:3][CH:2]=[C:4]1C(N)=O
broken C1-C2, C3-C4; formed C1-C3
Ea = 301 ± 9 kJ/mol

CC[C@@H]1[C@@]2(C(N)=O)[C@@H:2]([CH2:1]1)[CH2:3]2>>CC[C@@H]1[C@](C(N)=O)([CH3:3])[CH:2]=[CH:1]1
broken C1-H4, C2-C3; formed C3-H4
Ea = 339 ± 3 kJ/mol

* * *

CC[CH2:2]C(Br)=[CH2:1].O=CO[C:3](F)=[O:4]>>CC/[CH:2]=C(\Br)[CH2:1][C:3](F)(OC=O)[OH:4]
broken C2-H5; formed C1-C3, H5-O4
Ea = 136 ± 4 kJ/mol

CCC[C:2](Br)=[CH2:1].O=C(F)[O:4][CH:3]=O>>CCC[C:2](Br)([CH2:1][CH:3]=O)[O:4]C(=O)F
broken C3-O4; formed C1-C3, C2-O4
Ea = 150 ± 4 kJ/mol

CC[CH2:2]C(Br)=[CH2:1].O=C(F)O[CH:4]=[O:3]>>CC/[CH:2]=C(\Br)[CH2:1][O:3][CH2:4]OC(=O)F
broken C2-H5; formed C1-O3, H5-C4
Ea = 171 ± 4 kJ/mol

CCC[C:2](Br)=[CH2:1].O=C[O:3][C:4](=O)F>>CCC[C:2](Br)([CH2:1][C:4](=O)F)[O:3]C=O
broken O3-C4; formed C1-C4, C2-O3
Ea = 190 ± 4 kJ/mol

CCC[C:2](Br)=[CH2:1].O=C(F)[O:4][CH:3]=O>>CCC[C:2](Br)([CH2:1][O:4]C(=O)F)[CH:3]=O
broken C3-O4; formed C1-O4, C2-C3
Ea = 202 ± 4 kJ/mol

* * *

C1=C[C:2]2=[CH:3][CH2:4]C=[CH:1]C2S1>>C1=C[C@@:2]23[C@@H](S1)[C@@H:1]2C=[CH:4][CH2:3]3
broken C4-H5; formed C1-C2, C3-H5
Ea = 243 ± 3 kJ/mol

C1=C[C:3]2=C[CH2:4][CH:1]=[CH:2]C2S1>>C1=C[C@:3]23C=[CH:4][CH2:1][C@H:2]2[C@@H]3S1
broken C4-H5; formed C1-H5, C2-C3
Ea = 250 ± 3 kJ/mol

C1=C[C:3]2=[CH:4]C[CH:1]=C[CH:2]2S1>>C1=C[C@H:3]2[C:2](=C[C@@H:1]3C[C@@H:4]32)S1
broken C2-H5; formed C1-C4, C3-H5
Ea = 267 ± 3 kJ/mol

C1=CC2S[CH:1]=[CH:2]C2=CC1>>C1=CC2S[C:1][CH2:2]C2=CC1
broken C1-H3; formed C2-H3
Ea = 279 ± 3 kJ/mol

C1=[CH:3]SC2C1=[CH:4]C[CH:1]=[CH:2]2>>C1=C2[C@H]3S[C@@H:3]1[C@H:1]1C[C@@H:4]2[C@@H:2]31
formed C1-C3, C2-C4
Ea = 519 ± 9 kJ/mol

* * *

C/C(=[N:1]\C)[C@@:2]1(CO)O[C@@:3]1(N)[OH:4]>>C/C([NH:1]C)=[C:2](\CO)O[C:3](N)=[O:4]
broken C2-C3, O4-H5; formed N1-H5
Ea = 48 ± 3 kJ/mol

C/C(=N\[CH3:1])[C@:2]1(CO)[C@](N)(O)[O:3]1>>C/C(N=[CH2:1])=[C:2](/CO)C(N)(O)[OH:3]
broken C1-H4, C2-O3; formed O3-H4
Ea = 318 ± 3 kJ/mol

C/N=C(\C)[C@@:1]1([CH2:2][OH:3])O[C@@]1(N)O>>C/N=C(\C)[C@H:1]1O[C@@]1(N)O.[CH2:2]=[O:3]
broken C1-C2, O3-H4; formed C1-H4
Ea = 408 ± 3 kJ/mol